Computed reactions, easiest found (gas phase, electronic energies; reactants and products apart; machine-learned potential, ±0.04 eV)

{
 "reactant": "NC1=NCS[C]1.OCOC(O)Cl",
 "reactions_ev": [
  {
   "product": "NC1=NCS[C@@H]1OCO[C@@H](O)Cl",
   "barrier": 0.53,
   "reaction_energy": -2.03,
   "type": "addition"
  }
 ]
}


{
 "reactant": "CNC(=O)NF.NC(Br)/N=C\\F",
 "reactions_ev": [
  {
   "product": "CN/C(=N/F)O[C@@H](F)N[C@@H](N)Br",
   "barrier": 1.21,
   "reaction_energy": -0.08,
   "type": "addition"
  },
  {
   "product": "CN/C(O)=N/F.F.[C-]#[N+]C(N)Br",
   "barrier": 1.74,
   "reaction_energy": 1.37,
   "type": "loss of hydrogen fluoride"
  },
  {
   "product": "CN[C@@](O)(NF)N[C@H](Br)/N=C\\F",
   "barrier": 2.02,
   "reaction_energy": 0.32,
   "type": "addition"
  }
 ]
}